Computed reactions, easiest found (gas phase, no zero-point energy; relative to separate molecules; from a machine-learned potential, ±0.02 eV)

{
 "reactant": "C#CBr.O=[O+][O-]",
 "reactions_ev": [
  {
   "product": "BrC1=COOO1",
   "barrier": 0.42,
   "reaction_energy": -2.75,
   "type": "[3+2] cycloaddition"
  }
 ]
}

{
 "reactant": "C#CCC#N.O=[O+][O-]",
 "reactions_ev": [
  {
   "product": "N#CCC1=COOO1",
   "barrier": 0.34,
   "reaction_energy": -2.77,
   "type": "[3+2] cycloaddition"
  },
  {
   "product": "C#CCC1=NOOO1",
   "barrier": 0.8,
   "reaction_energy": -0.86,
   "type": "[3+2] cycloaddition"
  }
 ]
}